Ring closure (ring of 4), calculated reaction energy (gas phase, electronic energies; closed-shell steps only; from a machine-learned potential, ±0.6 kcal/mol)

reaction energy in kcal/mol
C=C=C(OC=C)C(F)=C=O>>C=COC1=C(F)C(=O)C1=C  -29.9
C=CN(C)C(=C=S)N=C(C)C>>C=CN(C)C1=NC(C)(C)C1=S  -16.2
C=C(N)N=C=C(F)Cl>>NC1=N/C(=C(/F)Cl)C1  -20.2
C=C1CCOCC1=S>>C1CC2=C(CO1)SC2  +5.2
C=N/C(O)=C/Br>>OC1=NCC1Br  -1.6
C=C=C(C(=C)N)C1COC1>>C=C1CC(N)=C1C1COC1  -7.1
C=CC(=C=CN)OC>>COC1=CC/C1=C/N  -7.4
C=NC(=C(C)C)C(C)C>>CC(C)C1=NCC1(C)C  -2.4
C=C(S)/N=N/CC>>CCN1CC(S)=N1  +9.6
CC1C(=S)C1=C=O>>CC1C2=C1C(=O)S2  +39.1
C=C(CP)C(C)=O>>CC1=C(CP)CO1  +27.8
N=C(CBr)C1=CC1>>BrCC1=C2CC2N1  +38.3